Calculated start, saddle point and product (gas phase, no zero-point energy; ±0.5 kcal/mol)

O=Cc1ccc(C2CC2)s1 → C=CCc1ccc(C=O)s1

Start (Å)
C -2.136 0.754 0.072
C -1.224 0.402 -0.948
C -0.042 -0.097 -0.453
S -0.050 -0.144 1.267
C -1.638 0.517 1.329
C 1.126 -0.525 -1.241
C 2.148 -1.471 -0.666
C 2.510 -0.035 -0.878
C -2.310 0.764 2.595
O -1.831 0.535 3.686
H -3.121 1.164 -0.099
H -1.414 0.511 -2.004
H 0.917 -0.620 -2.297
H 2.568 -2.210 -1.332
H 1.990 -1.807 0.348
H 2.587 0.598 -0.007
H 3.175 0.213 -1.690
H -3.323 1.190 2.492

Saddle point (Å), 60.7 kcal/mol above the start
C -2.408 0.533 0.292
C -1.470 0.569 -0.747
C -0.194 0.184 -0.337
S -0.181 -0.203 1.355
C -1.868 0.120 1.492
C 0.970 0.142 -1.137
C 2.249 -0.431 -0.700
C 3.497 -0.305 -1.342
C -2.565 -0.050 2.751
O -2.044 -0.431 3.781
H -3.452 0.789 0.183
H -1.691 0.855 -1.765
H 0.895 0.475 -2.164
H 1.634 -1.267 -1.278
H 2.266 -0.772 0.332
H 3.580 0.133 -2.325
H 4.356 -0.805 -0.926
H -3.640 0.200 2.711

Product (Å), -4.0 kcal/mol from the start
C -1.970 0.681 0.480
C -0.994 0.549 -0.533
C -0.108 -0.469 -0.281
S -0.466 -1.267 1.194
C -1.810 -0.238 1.489
C 1.087 -0.861 -1.101
C 2.301 -0.052 -0.738
C 2.949 0.732 -1.597
C -2.644 -0.389 2.673
O -2.471 -1.227 3.532
H -2.762 1.415 0.478
H -0.934 1.173 -1.412
H 0.855 -0.718 -2.156
H 1.295 -1.923 -0.955
H 2.638 -0.125 0.289
H 2.625 0.822 -2.626
H 3.815 1.303 -1.296
H -3.474 0.335 2.737

Changing bonds at start, saddle and product (Å; atoms numbered as listed): C6-C8 1.51, 2.58, 2.50; C7-H14 1.08, 1.19, 2.14; C6-H14 2.22, 1.56, 1.09


CCC(O)C/C=C(/C)O → CC/C=C/C=C(/C)O.O (loss of water)

Start (Å)
C 3.312 -0.643 -0.644
C 2.204 -0.860 0.377
C 0.845 -0.385 -0.107
O 0.889 1.011 -0.443
C -0.234 -0.525 0.956
C -1.651 -0.395 0.467
C -2.252 0.753 0.124
C -3.690 0.866 -0.255
O -1.632 1.963 0.104
H 3.481 0.419 -0.819
H 4.253 -1.067 -0.299
H 3.065 -1.113 -1.597
H 2.442 -0.338 1.307
H 2.123 -1.924 0.615
H 0.553 -0.952 -0.998
H 1.336 1.123 -1.283
H -0.021 0.231 1.720
H -0.113 -1.495 1.438
H -2.253 -1.292 0.422
H -4.192 -0.093 -0.179
H -3.783 1.244 -1.273
H -4.185 1.580 0.403
H -0.676 1.814 0.021

Saddle point (Å), 65.0 kcal/mol above the start
C 3.165 -0.523 -0.768
C 2.122 -1.162 0.133
C 0.746 -0.651 -0.062
O 0.981 1.445 0.374
C -0.222 -0.633 0.961
C -1.667 -0.472 0.645
C -2.192 0.548 -0.059
C -3.646 0.641 -0.385
O -1.505 1.593 -0.559
H 3.249 0.537 -0.542
H 4.136 -0.995 -0.628
H 2.888 -0.627 -1.816
H 2.390 -1.074 1.186
H 2.055 -2.237 -0.081
H 0.445 -0.389 -1.069
H 1.525 2.243 0.356
H 0.265 0.486 1.189
H 0.028 -1.222 1.840
H -2.345 -1.229 1.008
H -4.192 -0.211 0.010
H -3.780 0.683 -1.464
H -4.058 1.559 0.031
H -0.565 1.614 -0.241

Product (Å), +8.5 kcal/mol from the start
C 3.186 -0.497 -0.353
C 2.097 -1.489 0.053
C 0.714 -0.957 -0.161
O 0.879 2.110 0.186
C -0.224 -0.884 0.799
C -1.614 -0.455 0.654
C -2.145 0.409 -0.232
C -3.612 0.645 -0.360
O -1.449 1.155 -1.127
H 3.140 0.409 0.251
H 4.175 -0.937 -0.234
H 3.070 -0.200 -1.395
H 2.218 -1.775 1.099
H 2.216 -2.399 -0.540
H 0.468 -0.644 -1.171
H 0.544 2.812 0.748
H 0.917 1.327 0.745
H 0.049 -1.253 1.785
H -2.318 -0.909 1.338
H -4.170 0.042 0.351
H -3.935 0.388 -1.370
H -3.840 1.699 -0.206
H -0.548 1.323 -0.805

Bond lengths, start to saddle to product (Å; atoms in order): C3-O4 1.44, 2.15, 3.09; C5-H17 1.10, 1.24, 2.49; O4-H17 2.47, 1.45, 0.96